Computed reactions, easiest found (gas phase, no zero-point energy; products apart; from a machine-learned potential, ±0.4 kcal/mol)

Reactions of N#CCC(=N)O

| product | barrier (kcal/mol) | reaction energy (kcal/mol) | kind |
|---|---|---|---|
| N#CCC(N)=O | 35.5 | -12.3 | [1,3] hydrogen shift |
| N#C/C=C(\N)O | 65.4 | 2.6 | [1,3] hydrogen shift |
| C=C=N.N#CO | 67.9 | 53.5 |  |
| N=C1CC(O)=N1 | 94.1 | 22.5 |  |